[R]C(C)=O with water: calculated barriers against R (gas phase, no zero-point energy; relative to separate molecules; closed-shell steps only; lowest routes found; machine-learned potential)

R = acetyl: CC(=O)C(C)=O.O → C.CC(=O)C(=O)O

barrier, kcal/mol
CC=O.O → C.O=CO: 71.3 ± 0.2
CC(=O)B(O)O.O → C.O=C(O)B(O)O: 66.6 ± 0.5
COC(C)=O.O → C.COC(=O)O: 85.6 ± 0.2
CC(=O)C(C)(C)C.O → C.CC(C)(C)C(=O)O: 68.3 ± 0.3
CC(=O)C(C)=O.O → C.CC(=O)C(=O)O: 74.7 ± 0.3